Computed reactions and their energies (gas phase, no zero-point energy; reactants and products apart; closed-shell steps only; machine-learned potential)

C[C@@H]1ON2[C@H](Cl)[C@@]12C
* C[C@@H]1ON=C[C@]1(C)Cl, reaction energy -174 ± 2 kJ/mol
* CC1=NC1Cl.CC=O, reaction energy -94 ± 2 kJ/mol
* C[C@H]1[C@@H](Cl)[C@]1(C)N=O, reaction energy -39 ± 2 kJ/mol
* C=C[C@]1(C)[C@@H](Cl)N1O, reaction energy -23 ± 2 kJ/mol

---

O=CC1(C(=O)Br)C=CNC1
* C=N/C=C\C(=C/O)C(=O)Br, reaction energy 23 ± 3 kJ/mol
* O=C(Br)[C@@]12CN=C[C@@H]1[C@@H]2O, reaction energy 30 ± 3 kJ/mol
* C=[NH+]/C=C\C(C=O)=C(/[O-])Br, reaction energy 84 ± 3 kJ/mol
* O=C[C@@]12CN=C[C@@H]1[C@@]2(O)Br, reaction energy 79 ± 3 kJ/mol

---

COC(C)O/C=C1\C=CC1
* C=CC=C=COC(C)OC, reaction energy 11 ± 2 kJ/mol
* C=COC.O=CC1C=CC1, reaction energy 51 ± 2 kJ/mol
* COC(C)OCC1=CC=C1, reaction energy 155 ± 2 kJ/mol
* CO[C@@]1(C)O[C@H]1C1=CCC1, reaction energy 2 ± 2 kJ/mol

---

O=C1S[S+]2[BH-]1CC2Cl
* ClC1C[BH-]2S[S+]21.[C-]#[O+], reaction energy -6 ± 2 kJ/mol
* O=C1CC(Cl)[S+]2S[BH-]12, reaction energy -51 ± 2 kJ/mol
* O=C[B-]12CC(Cl)[S+]1S2, reaction energy -17 ± 2 kJ/mol
* O=C1SC2C[BH-]1[S+]2Cl, reaction energy 28 ± 3 kJ/mol

---

CC(C)(C)CC#CN=N
* CC(C)(C)/C=C\[C]N=N, reaction energy -9 ± 3 kJ/mol
* C=C(C)C.C=C=CN=N, reaction energy 77 ± 3 kJ/mol
* C#CCC(C)(C)C.N#N, reaction energy -247 ± 3 kJ/mol
* CC(C)(C)C=C=C=NN, reaction energy -7 ± 3 kJ/mol
* CC(C)(C)CC(=N)C#N, reaction energy -255 ± 3 kJ/mol

---

C=C1CC1(C)F.N[C@@H]1C[C@@]1(O)Cl
* C[C@@]1(O[C@@]2(Cl)C[C@H]2N)C[C@@]1(C)F, reaction energy -115 ± 4 kJ/mol
* C[C@@]1(F)C[C@]1(C)O[C@@]1(Cl)C[C@H]1N, reaction energy -116 ± 4 kJ/mol

---

C[C@@H]1OCC(C)(C)[C@H](C)O1
* C=COCC(C)(C)C(C)O, reaction energy 88 ± 2 kJ/mol
* C=CC(C)(C)COC(C)O, reaction energy 68 ± 2 kJ/mol
* CCC(C)(C)COC(C)=O, reaction energy -52 ± 2 kJ/mol

---

C=NC12C=C1C2
* C#CC[C]N=C, reaction energy -48 ± 2 kJ/mol
* C=NC1=CC=C1, reaction energy -55 ± 2 kJ/mol

---

CC(N)CN=C=O
* CC1CN=C(O)N1, reaction energy -7 ± 2 kJ/mol
* C=C(C)N.N#CO, reaction energy 154 ± 2 kJ/mol
* CC1CNC(=O)N1, reaction energy -74 ± 2 kJ/mol
* C=NC=O.CC=N, reaction energy 171 ± 2 kJ/mol
* C=CCN=C=O.N, reaction energy 80 ± 2 kJ/mol
* C=CN.C=NC=O, reaction energy 184 ± 2 kJ/mol
* C.N=CCN=C=O, reaction energy 73 ± 2 kJ/mol
* CC=N.CN=C=O, reaction energy 87 ± 2 kJ/mol

---

NC1CCCC(=O)C1
* C=C(O)CCCC=N, reaction energy 105 ± 2 kJ/mol
* C=C(N)CCCC=O, reaction energy 84 ± 2 kJ/mol
* NC1CCC=C(O)C1, reaction energy 41 ± 2 kJ/mol
* N.O=C1CC=CCC1, reaction energy 66 ± 2 kJ/mol
* C=CC(N)CC(=C)O, reaction energy 123 ± 2 kJ/mol
* O[C@@]12CCC[C@@H](C1)N2, reaction energy 94 ± 2 kJ/mol
* CCCC(N)C=C=O, reaction energy 108 ± 2 kJ/mol
* CC(=O)CCCC=N, reaction energy 58 ± 2 kJ/mol
* CCCC(=O)CC=N, reaction energy 67 ± 2 kJ/mol

---

CC(C)C1=C(N=O)NCO1
* C=[NH+]/C(N=O)=C(\[O-])C(C)C, reaction energy -7 ± 3 kJ/mol
* CC(C)=C1OCN/C1=N/O, reaction energy -45 ± 3 kJ/mol
* C/C=C1\OCN\C1=N\OC, reaction energy -21 ± 3 kJ/mol
* C[C@@H]1CON=C2NCO[C@H]21, reaction energy -71 ± 3 kJ/mol

---

C=CSCCF.O[C@@H]1N[C@H]1CCl
* C[C@H](O[C@@H]1N[C@H]1CCl)SCCF, reaction energy -77 ± 4 kJ/mol
* C[C@@H](O[C@@H]1N[C@H]1CCl)SCCF, reaction energy -68 ± 4 kJ/mol
* C[C@H](SCCF)N1[C@@H](O)[C@@H]1CCl, reaction energy -89 ± 4 kJ/mol
* FCCSCCO[C@@H]1N[C@H]1CCl, reaction energy -59 ± 4 kJ/mol
* C=C(SCCF)[C@@H](CCl)[C@@H](N)O, reaction energy -152 ± 4 kJ/mol